Isomers by computed energy, kcal/mol (electronic energies, gas phase; best shapes found; from a machine-learned potential, ±0.6 kcal/mol)

C=NC(C)N=C=O < C/C=N/COC#N < C=CNCOC#N
0, 22, 24

COCc1ccc(Cl)[nH]1 < COCC1C=CC(Cl)=N1 < CO/C=C1/C=CC(Cl)N1 < COCC1=NC(Cl)C=C1 < ClC1C=CC2(COC2)N1
0, 11, 13, 15, 23